Easiest reactions found, calculated (gas phase, electronic energies; reactants and products apart; from a machine-learned potential)

**C=COC(C)(O)O**

| product | reaction energy (kcal/mol) | barrier (kcal/mol) |
|---|---|---|
| CC(=O)O.CC=O | -13.1 ± 0.3 | 27.1 ± 0.3 |
| C=CO.CC(=O)O | -3.9 ± 0.3 | 32.5 ± 0.3 |
| C=COC(C)=O.O | -2.9 ± 0.3 | 39.2 ± 0.3 |

**B[Si@@H]1C[C@H]1CCC**

| product | reaction energy (kcal/mol) | barrier (kcal/mol) |
|---|---|---|
| B[SiH2]C/C=C/CC | -3.5 ± 0.5 | 51.5 ± 2.1 |
| B/[SiH]=C/CCCC | 7.7 ± 0.5 | 55.8 ± 0.5 |

**CBC#CF.CC1(N)CP1**

| product | reaction energy (kcal/mol) | barrier (kcal/mol) |
|---|---|---|
| CB/C(=C\F)P1CC1(C)N | -49.1 ± 0.7 | 30.3 ± 0.7 |